Computed reactions and barriers (electronic energies, gas phase; reactants and products apart; from a machine-learned potential, ±0.8 kcal/mol)

C(=[SH+:1])[CH:2]=[B-]1CC1.C[CH:3]=[C:4]=C=CCl → C[CH2:3][C:4](=C=CCl)[CH:2](C=[S:1])B1CC1 (addition): broken S1–H5; formed C2–C4, H5–C3; Ea = 24.0 kcal/mol, ΔE = -26.8 kcal/mol

CC=[C:3]=C=[CH:4]Cl.[SH+]=[CH:1][CH:2]=[B-]1CC1 → C/C=[C:3](\C#[C:4]Cl)[CH:1](S)[CH2:2]B1CC1 (addition): broken C4–H5; formed C1–C3, C2–H5; Ea = 30.1 kcal/mol, ΔE = -24.5 kcal/mol

N[C:4]1=[CH:3]C1C/C([NH2:1])=[CH:2]/CCF → N[C@@:4]12[C@@H](CC(=[NH:1])[C@@H:2]1CCF)[CH2:3]2 (rearrangement): broken N1–H5; formed C2–C4, C3–H5; Ea = 33.7 kcal/mol, ΔE = -41.9 kcal/mol

N[C:3]1=[CH:2]C1C/C(=C/CCF)[NH2:1] → N[C@@:3]12[C@@H](C/C(=C/CCF)[NH:1]1)[CH2:2]2 (rearrangement): broken N1–H4; formed N1–C3, C2–H4; Ea = 44.5 kcal/mol, ΔE = -35.6 kcal/mol

NC1=CC1C/C(=C/[CH2:2][CH2:3]F)[NH2:1] → F[CH3:3].NC1=CC1CC(C=[CH2:2])=[NH:1] (loss of fluoromethane): broken N1–H4, C2–C3; formed C3–H4; Ea = 73.4 kcal/mol, ΔE = 23.1 kcal/mol

N/C(=C\CCF)[CH2:1][CH:2]1C=C1[NH2:3] → C1=[CH:2]C1=[NH:3].N/C(=C\CCF)[CH3:1] (fragmentation): broken C1–C2, N3–H4; formed C1–H4; Ea = 87.2 kcal/mol, ΔE = 23.0 kcal/mol